Computed activation energies (gas phase, electronic energies; relative to separate molecules; closed-shell steps only; machine-learned potential)

From CCCC(=O)N1OC1(C)N

| product | barrier (kcal/mol) |
|---|---|
| CCCC(=O)N([O-])C(C)=[NH2+] | 22.3 ± 0.7 |
| C=C(N)N(O)C(=O)CCC | 49.9 ± 0.7 |

* * *

From C1=CCNSC=1.ClP1OO1

| product | barrier (kcal/mol) |
|---|---|
| ClC1=CCNSC1P1OO1 | 16.9 ± 0.7 |
| O=P([O-])(Cl)C1=CCN[S+]=C1 | 19.1 ± 2.1 |

* * *

From C=C[B-]1(C)[NH2+]O1.CC(=O)C(=N)Cl

| product | barrier (kcal/mol) |
|---|---|
| CC1=C(Cl)NC([B-]2(C)[NH2+]O2)CO1 | 29.9 ± 0.9 |
| CC1=C(Cl)NCC([B-]2(C)[NH2+]O2)O1 | 30.8 ± 0.9 |

* * *

From CCC[C@H](CC)[Si@H](C)N

| product | barrier (kcal/mol) |
|---|---|
| CCCCCC.C[SiH]=N | 80.8 ± 0.6 |